Calculated reaction path (gas phase, no zero-point energy; ±2 kJ/mol)

CON/C(=C/O)NO → CONC(=N)C=O.O (loss of water)

Start (Å)
C -0.10 -2.55 -0.25
O -0.31 -1.66 0.85
N -1.00 -0.52 0.36
C -0.16 0.62 0.41
C 1.17 0.61 0.56
O 1.94 1.72 0.38
N -0.89 1.81 0.13
O -0.48 2.35 -1.15
H -1.05 -2.88 -0.67
H 0.44 -3.39 0.16
H 0.49 -2.06 -1.02
H -1.79 -0.39 0.98
H 1.72 -0.28 0.84
H 1.50 2.29 -0.25
H -0.59 2.53 0.78
H -1.27 2.25 -1.69

Saddle point (Å), 83 kJ/mol above the start
C -0.23 -2.47 -0.35
O -0.38 -1.67 0.81
N -1.11 -0.51 0.46
C -0.30 0.65 0.60
C 1.09 0.58 0.71
O 1.78 1.59 0.27
N -0.90 1.81 0.34
O 0.04 2.59 -1.19
H -1.20 -2.77 -0.74
H 0.33 -3.34 -0.04
H 0.32 -1.93 -1.12
H -1.89 -0.47 1.10
H 1.63 -0.28 1.06
H 1.14 2.11 -0.42
H -0.40 2.57 0.78
H -0.30 1.98 -1.85

Product (Å), -194 kJ/mol from the start
C -0.15 -2.95 0.71
O -0.29 -1.61 1.18
N -1.09 -0.89 0.26
C -0.53 0.37 0.04
C 0.93 0.32 -0.32
O 1.61 1.31 -0.44
N -1.27 1.40 0.02
O 0.43 3.93 -0.67
H -1.12 -3.43 0.63
H 0.46 -3.46 1.45
H 0.34 -2.97 -0.26
H -2.02 -0.78 0.67
H 1.35 -0.68 -0.49
H 1.11 3.24 -0.62
H -0.76 2.24 -0.28
H 0.61 4.41 -1.48

Bond lengths, start to saddle to product (Å; atoms in order): O6-H14 0.96, 1.08, 2.01; N7-O8 1.45, 1.95, 3.12; O8-H14 2.17, 1.42, 0.96